Addition: 15 computed examples (gas phase, electronic energies; relative to separate molecules; closed-shell steps only; machine-learned potential, ±4 kJ/mol)

barrier in kJ/mol
C1=C2ONCC12.C1=NPCO1 → C1O[C@@H]([C@@]23C[C@@H]2CNO3)N=P1: 46
CCCC(=S)S.CP1CCC1=O → CCCC(=S)SC1(O)CCP1C: 47
C1=C2OC2SN1.CO/C(N)=N/N → CO[C@@](N)(N=N)[C@@]12CNS[C@@H]1O2: 69
FCC#CNS.N=C=C(O)SF → N=C(C(=O)SF)/C(=C/CF)NS: 71
C=C=C=NSS.CC#CC(N)Br → C=C=C([N-]SS)[NH2+]C(Br)C#CC: 76
C=CC1(N)OS1.C=N/C=N\CN → C=N[C@@H](CC[C@]1(N)OS1)/N=C/N: 119
Cn1[nH]c(=O)sc1=O.NCc1nc(Cl)co1 → CN1NC(O)(NCc2nc(Cl)co2)SC1=O: 130
NCC=C=S.O=NC1C=CO1 → NCC(C=S)O/N=C1\C=CO1: 156
C/C=N/OC.C1=NCCN1 → CCN(OC)C1N=CCN1: 173
C1=NC2ON2C1.FC#CC1C=C1 → FC#C[C@@H]1C[C@@H]1N1C=CN2O[C@H]21: 178
CC(N)COP.N#CC(=S)CN → CC(COP)NC(=N)C(=S)CN: 191
C[C@@H]1O[C@]1(C)S.NC(=S)/C=C\Cl → C[C@@H]1O[C@]1(C)S[C@@H](Cl)CC(N)=S: 196
CCPF.Nc1nc[nH]c1O → C[C@@H](PF)[C@]1(O)NCN=C1N: 222
C=CCC(=C)C.C=NOCCN → C=CCC(C)(C)NCCON=C: 228
C/C=C/CS.N[SiH2]NCO → CC(CCS)N[SiH2]NCO: 245